Substituent effects on [R]c1cnn[nH]1 ([1,5] hydrogen shift), calculated (gas phase, electronic energies; lowest routes found; ±0.6 kcal/mol)

R = allyl: C=CCc1cnn[nH]1 → C=CCc1cn[nH]n1

barrier relative to R = H, reaction energy (kcal/mol)
- dimethylamino  -5  -6
- hydroxy  -4  -8
- methoxy  -3  -7
- fluoro  -3  -8
- trifluoromethoxy  -2  -7
- phenoxy  -2  -5
- 4-fluorophenyl  -2  -5
- 2-thienyl  -1  -5
- 4-methoxyphenyl  -1  -4
- 4-aminophenyl  -1  -4
- 4-chlorophenyl  -1  -5
- 4-(trifluoromethyl)phenyl  -1  -5
- phenyl  -1  -5
- methylthio  -1  -5
- 4-pyridyl  -1  -5
- chloro  -1  -5
- ethyl  -1  -4
- tert-butyl  -1  -4
- isopropyl  -1  -4
- methyl  -1  -4
- acetoxy  -1  -5
- acetamido  -1  -4
- mercapto  -1  -4
- 2-furyl  -1  -4
- vinyl  -1  -4
- benzyl  0  -4
- H  0  -4
- fluoromethyl  0  -5
- cyanomethyl  0  -5
- allyl  0  -4
- trifluoromethyl  0  -5
- oxiranyl  0  -4
- trimethylsilyl  0  -2
- hydroxymethyl  0  -4
- dimethylphosphino  0  -3
- carbamoyl  0  -5
- methoxymethyl  1  -4
- propynyl  1  -3
- cyano  1  -5
- propargyl  1  -4
- 2-oxopropyl  1  -2
- nitro  2  -4
- methoxycarbonyl  3  -2
- carboxy  3  -2
- dihydroxyboryl  4  -1
- formyl  5  -3
(R = H: 50 kcal/mol)